Substituent effects on [R]C(F)Cc1cccs1 (loss of hydrogen fluoride), calculated (gas phase, no zero-point energy; closed-shell steps only; lowest routes found; ±3 kJ/mol)

R = isopropenyl: C=C(C)C(F)Cc1cccs1 → C=C(C)/C=C/c1cccs1.F

barrier, kJ/mol
NC(F)Cc1cccs1 → F.N/C=C/c1cccs1: 197
C=C(C)C(F)Cc1cccs1 → C=C(C)/C=C/c1cccs1.F: 258
C#CCC(F)Cc1cccs1 → C#CC/C=C/c1cccs1.F: 264
FCCc1cccs1 → C=Cc1cccs1.F: 261
F[C@@H](Cc1cccs1)[C@@H]1CO1 → C(=C\C1CO1)/c1cccs1.F: 262